Isomers, calculated energies in eV (electronic energies, gas phase; best shapes found; ±0.03 eV)

CC(=O)C(=O)C(C)N(C)S  0.00
CC(=O)[C@@H]1ON(C)S[C@H]1C  1.21
C/C=C1/ON(C)SC1(C)O  1.70
C/C=C(/ON(C)S)C(C)=O  1.86

C=C1C(=O)CS[Si]1(N)N(C)N  0.00
C=C1C(O)=CS[Si]1(N)N(C)N  0.31
CN(N)[Si@@]12N[C@]1(C)C(=O)CS2  1.35